Calculated barriers (gas phase, no zero-point energy; relative to separate molecules; closed-shell steps only)

Start: CC1CSC(=N)C1=O
* CC(CS)C(=O)C#N, barrier 70.4 ± 0.6 kcal/mol
* CC([C]O)CSC#N, barrier 74.4 ± 0.6 kcal/mol
* N[C@]12C[C@H](CS1)C2=O, barrier 74.5 ± 0.6 kcal/mol
* CC(=C=O)CSC=N, barrier 75.1 ± 0.6 kcal/mol
* CC1=C(O)C(=N)SC1, barrier 75.3 ± 0.6 kcal/mol  ([1,3] hydrogen shift)
* CC(C=S)C(=O)C=N, barrier 79.4 ± 0.6 kcal/mol
* C/C=C/SC(=N)C=O, barrier 81.0 ± 0.6 kcal/mol
* C=CCSC(=N)C=O, barrier 81.7 ± 0.6 kcal/mol

---

Start: C[C@H]1NP(O)[C@@H](C)C1(C)C
* C[C@H]1[NH2+]P([O-])[C@@H](C)C1(C)C, barrier 32.6 ± 0.7 kcal/mol  ([1,3] hydrogen shift)
* C[C@H]1N=P[C@@H](C)C1(C)C.O, barrier 59.6 ± 0.7 kcal/mol  (loss of water)
* CC1=PNC(C)C1(C)C.O, barrier 61.9 ± 0.7 kcal/mol  (loss of water)
* C=CC(C)(C)C(C)P(N)O, barrier 80.2 ± 0.7 kcal/mol
* C/C=N/P(O)C(C)C(C)C, barrier 99.7 ± 0.7 kcal/mol
* C.CC1P(O)N=CC1(C)C, barrier 102.2 ± 2.1 kcal/mol  (loss of methane)

---

Start: C=CC(N)(ON)/C(O)=N/OC
* C/C=C(N)/C(O)=N/OC.N=O, barrier 35.9 ± 0.8 kcal/mol
* C=CC(N)(ON)C(=O)NOC, barrier 62.7 ± 0.8 kcal/mol
* C=C=C(N)/C(O)=N/OC.NO, barrier 63.1 ± 0.8 kcal/mol

---

Start: CC#CCN=C=[S+]COC
* C=O.CC#CCN=C=[S+]C, barrier 60.0 ± 0.8 kcal/mol  (loss of formaldehyde)

---

Start: CC/C(C)=C\SNC
* C=N.CCC(C)C=S, barrier 41.8 ± 0.6 kcal/mol
* C/C=C(\C)C=S.CN, barrier 47.7 ± 0.6 kcal/mol  (loss of methylamine)
* C=C(C=S)CC.CN, barrier 61.4 ± 0.6 kcal/mol  (loss of methylamine)
* CCC(C)C=S=NC, barrier 80.0 ± 0.6 kcal/mol  ([1,4] hydrogen shift)

---

Start: [NH+]#CN(CCCl)[B-](F)(F)F
* N=C(F)N(CCCl)B(F)F, barrier 34.0 ± 0.7 kcal/mol  ([1,3] shift of a group)
* F.N#CN(CCCl)B(F)F, barrier 56.1 ± 0.7 kcal/mol  (loss of hydrogen fluoride)
* C=CCl.F.N=C=NB(F)F, barrier 66.0 ± 0.7 kcal/mol
* C=CN(C#[NH+])[B-](F)(F)F.Cl, barrier 67.3 ± 0.7 kcal/mol  (loss of hydrogen chloride)
* FCCCl.N=C=NB(F)F, barrier 69.8 ± 0.7 kcal/mol
* N#C[NH+](CCCl)[B-](F)(F)F, barrier 81.9 ± 0.7 kcal/mol
* F.N=C=NCC(Cl)B(F)F, barrier 91.5 ± 0.7 kcal/mol  (loss of hydrogen fluoride)
* C=[N+](C#N)[B-](F)(F)F.CCl, barrier 91.6 ± 0.7 kcal/mol  (loss of chloromethane)

---

Start: C=CC(Br)=C=S.OC/C=C\Br
* OC[C@H]1CC=C(Br)C(=S)[C@H]1Br, barrier 23.9 ± 0.8 kcal/mol  ([4+2] cycloaddition)
* C/C=C(/Br)C(=S)OC/C=C\Br, barrier 24.8 ± 0.8 kcal/mol  (addition)

---

Start: CC(=O)/[NH+]=C\N
* C=C=O.N=C[NH3+], barrier 56.9 ± 0.4 kcal/mol  (loss of ketene)
* C=C(O)/[NH+]=C\N, barrier 75.8 ± 0.5 kcal/mol  ([1,3] hydrogen shift)